Calculated reactions (electronic energies, gas phase)

product, barrier (kcal/mol)

C=COC(S)CS
CC=O.S=CCS	36.0 ± 0.5
C=CO.S=CCS	44.7 ± 0.5
C[C@H]1O[C@H](S)CS1	45.8 ± 0.5
C[C@H]1O[C@@H](S)CS1	47.6 ± 0.5
SC1CSCCO1	63.1 ± 2.1
C=CO.S/C=C/S	66.7 ± 0.5
C=COCC(S)S	71.9 ± 0.5
C=COC=S.CS	82.0 ± 2.1